Calculated reaction path (electronic energies, gas phase; ±0.7 kcal/mol)

CCC(=O)[C@](C)(N)[C@@H](O)Cl → CCC(=O)C(C)([NH3+])C=O.[Cl-] (loss of chloride)

22
reactant, positions in Å
C 2.096 1.403 1.623
C 1.026 0.399 1.234
C 0.299 0.783 -0.030
O 0.405 1.885 -0.520
C -0.560 -0.283 -0.742
C 0.398 -1.193 -1.510
N -1.515 0.424 -1.578
C -1.381 -1.036 0.314
O -2.254 -0.182 0.934
Cl -2.276 -2.408 -0.488
H 2.582 1.097 2.547
H 1.664 2.390 1.766
H 2.853 1.486 0.845
H 0.266 0.320 2.016
H 1.443 -0.603 1.116
H 1.049 -0.591 -2.142
H -0.172 -1.876 -2.138
H 1.014 -1.791 -0.839
H -1.801 -0.142 -2.363
H -1.100 1.286 -1.906
H -0.768 -1.525 1.064
H -2.586 0.385 0.216

22
transition state, 17.6 kcal/mol above the reactant
C 2.172 1.396 1.615
C 1.109 0.379 1.242
C 0.329 0.765 0.016
O 0.365 1.877 -0.467
C -0.538 -0.315 -0.650
C 0.334 -1.183 -1.534
N -1.584 0.436 -1.384
C -1.426 -0.987 0.440
O -2.314 -0.154 0.835
Cl -2.261 -2.518 -0.573
H 2.656 1.109 2.545
H 1.733 2.382 1.741
H 2.932 1.468 0.840
H 0.366 0.276 2.039
H 1.529 -0.617 1.097
H 0.969 -0.568 -2.174
H -0.283 -1.840 -2.141
H 0.971 -1.813 -0.915
H -1.991 -0.121 -2.127
H -1.229 1.336 -1.697
H -0.876 -1.577 1.173
H -2.280 0.499 -0.502

22
product, 9.1 kcal/mol relative to the reactant
C 2.147 1.716 1.552
C 1.182 0.581 1.264
C 0.309 0.839 0.067
O 0.238 1.913 -0.486
C -0.517 -0.336 -0.483
C 0.382 -1.290 -1.257
N -1.564 0.213 -1.368
C -1.278 -1.026 0.659
O -2.139 -0.427 1.251
Cl -2.797 -2.283 -1.832
H 2.743 1.488 2.433
H 1.607 2.642 1.729
H 2.818 1.879 0.712
H 0.505 0.418 2.108
H 1.705 -0.367 1.117
H 0.947 -0.751 -2.017
H -0.231 -2.057 -1.725
H 1.089 -1.764 -0.578
H -2.139 -0.694 -1.740
H -1.155 0.797 -2.092
H -0.971 -2.047 0.922
H -2.198 0.786 -0.815

Bond lengths, start to saddle to product (Å; atoms in order): C8–Cl10 1.82, 2.02, 3.18; O9–H22 0.97, 1.49, 2.40; N7–H22 2.09, 1.13, 1.02